Reactions found by calculation (electronic energies, gas phase; reactants and products apart; closed-shell steps only; machine-learned potential)

reactant: S[CH:2](C#[CH:1])[N:3]=[NH:4]
product: S[CH:2]=C=[CH2:1].[N:3]#[N:4]
bonds: broken C2–N3, N4–H5; formed C1–H5
barrier: 36 ± 2 kJ/mol
reaction energy: -248 ± 2 kJ/mol

reactant: C#CC([SH:1])[N:2]=N
product: C#CC([S-:1])[NH+:2]=N
bonds: broken S1–H3; formed N2–H3
barrier: 133 ± 2 kJ/mol
reaction energy: 100 ± 2 kJ/mol

reactant: N=NC([C:2]#[CH:1])[SH:3]
product: N=NC1[C:2](=[CH2:1])[S:3]1
bonds: broken S3–H4; formed C1–H4, C2–S3
barrier: 252 ± 2 kJ/mol
reaction energy: -57 ± 2 kJ/mol

reactant: CC[C:1]1=C([CH3:2])O1.FC1C/[C:3]1=[CH:4]\Cl
product: CC[C@@:1]1([C@H:4](Cl)[C@H:3]2C[C@@H]2F)OC1=[CH2:2]
bonds: broken C2–H5; formed C1–C4, H5–C3
barrier: 68 ± 4 kJ/mol
reaction energy: -309 ± 4 kJ/mol

reactant: CC[C:1]1=C([CH3:2])O1.FC1C/[C:3]1=[CH:4]\Cl
product: CC[C@:1]1([C@H:4](Cl)[C@H:3]2C[C@@H]2F)OC1=[CH2:2]
bonds: broken C2–H5; formed C1–C4, H5–C3
barrier: 77 ± 4 kJ/mol
reaction energy: -309 ± 4 kJ/mol

reactant: O=C/C(=C/C(S)=[CH2:1])[CH3:2]
product: O=CC(/C=C(/S)[CH3:1])=[CH2:2]
bonds: broken C2–H3; formed C1–H3
barrier: 153 ± 2 kJ/mol
reaction energy: 11 ± 2 kJ/mol

reactant: C/C(C=O)=C\C(=[CH2:1])[SH:2]
product: C/C(C=O)=C\C([CH3:1])=[S:2]
bonds: broken S2–H3; formed C1–H3
barrier: 245 ± 2 kJ/mol
reaction energy: -14 ± 2 kJ/mol

reactant: C/C(=C\C(S)=[CH2:1])[CH:2]=O
product: CC(/C=C(/S)[CH3:1])=[C:2]=O
bonds: broken C2–H3; formed C1–H3
barrier: 323 ± 2 kJ/mol
reaction energy: 12 ± 2 kJ/mol

reactant: C/[C:1](=N\[O:2][CH:3]1CC[NH:4]1)C(=N)Br
product: C1C[N:4]=[CH:3]1.C[CH:1](N=[O:2])C(=N)Br
bonds: broken O2–C3, N4–H5; formed C1–H5
barrier: 232 ± 3 kJ/mol
reaction energy: 162 ± 3 kJ/mol

reactant: C/C(=N\O[CH:1]1[CH2:2][CH2:3][NH:4]1)C(=N)Br
product: C/C(=N\O[CH:1]=[CH2:2])C(=N)Br.[CH2:3]=[NH:4]
bonds: broken C1–N4, C2–C3
barrier: 271 ± 9 kJ/mol
reaction energy: 83 ± 3 kJ/mol

reactant: C/[C:1](=N\[O:2][CH:3]1C[CH2:4][NH:5]1)C(=N)Br
product: C[C:1](N=[O:2])(C(=N)Br)[CH2:4]C[CH:3]=[NH:5]
bonds: broken O2–C3, C4–N5; formed C1–C4
barrier: 374 ± 9 kJ/mol
reaction energy: 13 ± 3 kJ/mol